Easiest reactions found, calculated (gas phase, electronic energies; reactants and products apart; closed-shell steps only)

product, barrier, reaction energy (kcal/mol)

Reactions of CC(O)C1(C)COC1
C=C(C)C(C)O.C=O	67.8 ± 0.3	+8.6 ± 0.3  (retro-[2+2] cycloaddition)
C=CC1(C)COC1.O	69.4 ± 0.3	+15.8 ± 0.3  (loss of water)
C.CC1(C=O)COC1	88.8 ± 0.3	+11.8 ± 0.3  (loss of methane)
CC1COC1.CC=O	90.4 ± 0.3	+15.8 ± 0.3  (loss of acetaldehyde)
C[C@H]1COC[C@@]1(C)O	90.9 ± 0.3	-20.9 ± 0.3

Reactions of C=N[C@H](N)[C@H](C)S[C@H](C)N
C=N/C=C(\C)SC(C)N.N	63.8 ± 0.7	+14.8 ± 0.7  (loss of ammonia)
C/C(=C/N)SC(C)N.C=N	64.1 ± 0.8	+17.6 ± 0.7
C=CS[C@@H](C)[C@@H](N)N=C.N	75.1 ± 0.7	+20.3 ± 0.7  (loss of ammonia)
C[C@@H]1S[C@](C)(N)CN[C@@H]1N	90.2 ± 0.7	-18.1 ± 0.7
C=NC=N.CCSC(C)N	98.3 ± 0.7	+20.0 ± 0.7

Reactions of C[C@]12CC[C@@]1(C)C(=S)O2
CC(=O)CCC(C)=C=S	33.2 ± 0.7	-3.5 ± 0.6
CC1=C(C)CC1.O=C=S	37.0 ± 0.6	-10.4 ± 0.6  (retro-[2+2] cycloaddition)
CC1=CCC1(C)C(=O)S	91.4 ± 2.1	-3.7 ± 0.6

Reactions of C=C(C)SC(C)[SiH2]C
C=C[SiH2]C.CC(C)=S	45.3 ± 0.6	+20.6 ± 0.6
C/C=[SiH]\C.CC(C)=S	54.1 ± 0.6	+39.1 ± 0.6
C/C=[SiH]/C.CC(C)=S	54.3 ± 0.6	+39.2 ± 0.6
CC1=C[Si@H](C)[C@@H](C)S1.[H][H]	76.0 ± 0.6	+4.4 ± 0.6  (loss of hydrogen)

Reactions of C=CSCCBr.C=CSCS
C=CSCSC(C)SCCBr	40.4 ± 0.8	-22.5 ± 0.8  (addition)
C=CSCSCCSCCBr	55.5 ± 0.8	-20.3 ± 0.8  (addition)

Reactions of O=C=C1[C@@H](Cl)OC[C@H]1O
O=C(Cl)C1=COCC1O	23.0 ± 0.6	-18.5 ± 0.6  ([1,3] shift of a group)
O=C(O)C1=CCOC1Cl	48.8 ± 0.6	-26.6 ± 0.6  ([1,3] shift of a group)
O=CCOC(Cl)C#CO	51.9 ± 0.6	+41.5 ± 0.6
O=C=CC(Cl)OCC=O	63.2 ± 0.6	+9.8 ± 0.6
O.O=C=C1C=COC1Cl	71.5 ± 0.6	+10.9 ± 0.6  (loss of water)
O=C1O[C@@H]2CO[C@H](Cl)[C@H]12	81.8 ± 0.6	-13.5 ± 0.6

Reactions of CC(O)N(C)CF
CC=O.CNCF	43.8 ± 0.5	+13.6 ± 0.5  (loss of acetaldehyde)
C=CN(C)CF.O	58.0 ± 0.5	+14.4 ± 0.5  (loss of water)